Loss of hydrogen chloride: 15 computed examples (electronic energies, gas phase; products apart; closed-shell steps only; ±0.03 eV)

barrier, reaction energy in eV
CCO/C(O)=N/C(C)Cl → C/C=N/C(=O)OCC.Cl: 0.43, +0.25
CSC(Cl)(CBr)NN → CS/C(CBr)=N\N.Cl: 0.67, +0.15
CP[C@H](C)[C@](N)(Cl)CCN=O → CPC(C)C(=N)CCN=O.Cl: 0.84, +0.65
CP[C@H](C)[C@](N)(Cl)CCN=O → CP/C(C)=C(\N)CCN=O.Cl: 1.14, +0.65
CCCC(Cl)(CS)OC → CCC/C(=C\S)OC.Cl: 1.41, +0.75
CCCC(Cl)(CS)OC → CC/C=C(/CS)OC.Cl: 1.68, +0.92
CC(S)(Cl)C(O)(O)Br → C=C(S)C(O)(O)Br.Cl: 1.71, +0.71
C#C[C@H](NCCl)[C@@H](O)Cl → C#CC(C=O)NCCl.Cl: 1.86, +0.59
CON1SCC(Cl)(CF)S1 → CON1SC=C(CF)S1.Cl: 1.97, +0.61
C=C(N)/C(SC)=C(\S)Cl → C=C(N)C(=C=S)SC.Cl: 2.24, +0.64
CCC[C@H](C)[C@@H](Cl)CC → CC/C=C(/C)CCC.Cl: 2.30, +0.80
CC1CC(Cl)(Cl)CO1 → CC1C=C(Cl)CO1.Cl: 2.44, +0.72
CC1CC(Cl)(Cl)CO1 → CC1CC(Cl)=CO1.Cl: 2.63, +0.63
ClCC1CCCO1 → C=C1CCCO1.Cl: 2.74, +0.60
ClCC1CCCO1 → C1=COCCC1.Cl: 3.09, +0.56